Isomers by computed energy, kcal/mol (gas phase, no zero-point energy; best shapes found; ±0.5 kcal/mol)

| isomer | energy |
|---|---|
| C[C@H]1CO[C@@H](O)[C@H](C)C1 | 0.0 |
| CCC1OCC(C)(C)O1 | 7.0 |
| CC[C@@H]1OC[C@@H](C)CO1 | 8.7 |
| CC[C@@H]1OC[C@H](C)CO1 | 9.4 |
| C=C(C)COC(O)CC | 19.2 |

| isomer | energy |
|---|---|
| C=C/C=C(\C)C(C)(C)Cl | 0.0 |
| C=C(/C=C\C)C(C)(C)Cl | 2.7 |
| C=CC(Cl)C(C)=C(C)C | 6.8 |
| CC(C)(Cl)C1(C)C=CC1 | 10.5 |
| CC(=C1CC1)C(C)(C)Cl | 18.1 |

| isomer | energy |
|---|---|
| COC[NH2+]C(C)=O | 0.0 |
| CC1([NH2+]CO)CO1 | 13.7 |
| COC[NH2+]C1CO1 | 29.5 |
| [CH2-]/[O+]=C\[NH2+]COC | 77.7 |

| isomer | energy |
|---|---|
| C[C@H]1CCC([C@H](C)N)=N1 | 0.0 |
| C=CCCC(=N)C(C)N | 19.6 |
| C[C@H]1CC[C@@]2(N1)N[C@H]2C | 20.2 |